Calculated reaction energies (electronic energies, gas phase; reactants and products apart; from a machine-learned potential)

From C1=NCCCS1.[S-]C1=NC[O+]=C1

| product | reaction energy (kcal/mol) |
|---|---|
| S=C1NCO[C@@H]1[C@H]1N=CCCS1 | -50.3 ± 0.8 |

---

From CO/C=C(\OC)C(N)=O

| product | reaction energy (kcal/mol) |
|---|---|
| CO/C=C(\OC)C(=N)O | 12.5 ± 0.6 |
| COC1=C(N)OC1OC | 39.1 ± 0.7 |
| COCC1(OC)OC1=N | 36.1 ± 0.6 |
| CO/C=C(\[O-])C(=[NH2+])OC | 29.2 ± 0.6 |
| CO/C=C\OC.N=C=O | 21.6 ± 0.6 |

---

From C=C1OC=C1C.N/C(S)=C\CF

| product | reaction energy (kcal/mol) |
|---|---|
| C=C1O[C@@H]([C@@H](CF)C(N)=S)[C@@H]1C | -51.1 ± 0.9 |
| CC1=CO[C@@]1(C)[C@H](CF)C(=N)S | -33.4 ± 0.8 |
| CC1=CO[C@@]1(C)[C@@](N)(S)/C=C\F | -24.6 ± 0.8 |

---

From O=CSCS

| product | reaction energy (kcal/mol) |
|---|---|
| C=S.OC=S | 28.4 ± 0.3 |
| OC1SCS1 | 8.4 ± 0.4 |
| C=S.O=CS | 27.5 ± 0.3 |
| S=COCS | 10.6 ± 0.3 |
| SCS.[C-]#[O+] | 7.1 ± 0.3 |